Hydrogen transfer between molecules, calculated reaction energy and barrier (gas phase, no zero-point energy; relative to the pair in contact; products in contact)

reaction energy, barrier in kcal/mol
N#Cc1ccc(CO)cc1.[CH2-]C#N | CC#N.N#Cc1ccc(C[O-])cc1 | -5.5 ± 0.9 | 0.4 ± 0.9
C=C(C)CO.C=C[O-] | C=C(C)C[O-].CC=O | 6.6 ± 0.3 | 8.7 ± 0.3
C=C[O-].CC(=O)CCO | C/C([O-])=C/CO.C=CO | 6.3 ± 0.4 | 10.5 ± 0.4
C=CCO.O=[N+]=O | C=CC=[OH+].O=[NH+][O-] | -28.1 ± 0.5 | 15.6 ± 0.5
CO.O=[N+]=O | C=[OH+].O=[NH+][O-] | -0.1 ± 0.4 | 22.6 ± 0.4
C=[N+]([O-])[O-].O=S(=O)(Cl)COc1ccccc1 | C[N+](=O)[O-].O=S(=O)(Cl)COc1[c-]cccc1 | 25.7 ± 1.1 | 28.2 ± 1.1